Computed reactant, transition state and product (electronic energies, gas phase; ±0.6 kcal/mol)

N#CC1(C(=O)Br)N2CN21 → N#CC1=NCN1Br.[C-]#[O+] (loss of carbon monoxide)

Reactant (Å):
N -2.067 -0.436 2.308
C -1.309 -0.331 1.443
C -0.381 -0.161 0.338
C -0.425 1.244 -0.249
O -0.769 1.520 -1.348
Br 0.164 2.559 1.028
N -0.201 -1.324 -0.515
C 1.110 -0.856 -0.961
N 0.891 -0.865 0.483
H 1.178 0.091 -1.481
H 1.763 -1.642 -1.308

Transition state (Å), 35 kcal/mol above it:
N -2.366 -0.756 1.966
C -1.498 -0.629 1.214
C -0.427 -0.408 0.256
C -0.746 1.178 -0.361
O -1.475 1.796 -0.987
Br 1.066 1.954 0.852
N -0.020 -1.393 -0.621
C 1.226 -0.645 -0.789
N 0.941 -0.298 0.631
H 1.134 0.228 -1.449
H 2.121 -1.227 -0.978

Product (Å), at -15 kcal/mol:
N -2.136 -0.658 2.045
C -1.215 -0.733 1.351
C -0.069 -0.783 0.498
C -1.881 1.638 -1.042
O -2.601 2.386 -1.482
Br 1.317 1.626 1.067
N 0.133 -1.412 -0.613
C 1.445 -0.727 -0.668
N 1.198 -0.225 0.730
H 1.453 0.073 -1.401
H 2.308 -1.383 -0.748

Bond lengths, start to saddle to product (Å; atoms in order): C3-C4 1.52, 1.73, 3.39; C4-Br6 1.93, 2.31, 3.83; N7-N9 1.55, 1.92, 2.08; Br6-N9 3.54, 2.27, 1.88